Easiest reactions found, calculated (gas phase, electronic energies; products apart; machine-learned potential, ±0.6 kcal/mol)

**C=C(C)N(C)C(O)O**

| product | barrier (kcal/mol) | reaction energy (kcal/mol) |
|---|---|---|
| CN=C(C)C.O=CO | 26 | -4 |
| C=C(C)N(C)C=O.O | 34 | -6 |
| C=C(C)NC.O=CO | 35 | -2 |